Reactions found by calculation (gas phase, electronic energies; ±0.6 kcal/mol)

C=C(O)[C:1]1=NC(F)=C[CH2:2]1>>C=C(O)[CH:1]1N=C(F)C=[CH:2]1
broken C2–H3; formed C1–H3
barrier 30 kcal/mol; reaction energy +3 kcal/mol

C=C(O)C1=NC(F)=[CH:1][CH2:2]1>>C=C(O)C1=[CH:2][CH2:1]C(F)=N1
broken C2–H3; formed C1–H3
barrier 33 kcal/mol; reaction energy +1 kcal/mol

C=C([OH:1])[C:2]1=NC(F)=[CH:3]C1>>C=C1[O:1][C:2]12C[CH2:3]C(F)=N2
broken O1–H4; formed O1–C2, C3–H4
barrier 75 kcal/mol; reaction energy +24 kcal/mol

OC(C1=NC(F)=[CH:2]C1)=[CH2:1]>>OC1=C2C[CH:2](C(F)=N2)[CH2:1]1
formed C1–C2
barrier 79 kcal/mol; reaction energy +60 kcal/mol